[2+2] cycloaddition, calculated barrier and reaction energy (gas phase, electronic energies; relative to separate molecules; closed-shell steps only; from a machine-learned potential)

(barrier, reaction energy; kcal/mol)
CS(=O)(=O)Cl.O=CO → CS1(=O)(Cl)OC(O)O1: 52.0 ± 0.6, 40.4 ± 0.6
C=CC=C.N#CCS(=O)(=O)Cl → C=CC1COS1(=O)(Cl)CC#N: 59.0 ± 2.2, 25.1 ± 0.8
C=CC=C.CS(=O)(=O)Cl → C=CC1COS1(C)(=O)Cl: 62.6 ± 2.1, 25.4 ± 0.6
C=CC=C.CS(=O)(=O)Cl → C=CC1CS(C)(=O)(Cl)O1: 64.6 ± 0.7, 24.3 ± 0.6
C=CC=C.COCCS(=O)(=O)Cl → C=CC1CS(=O)(Cl)(CCOC)O1: 64.7 ± 0.9, 24.0 ± 0.8
C=CO.O=S(=O)(Cl)C[SiH3] → O=S1(Cl)(C[SiH3])OCC1O: 65.7 ± 0.6, 24.4 ± 0.6